Calculated relative energies of isomers, kcal/mol (gas phase, electronic energies; best shapes found; ±0.6 kcal/mol)

| isomer | energy |
|---|---|
| C=C(C)/C(C=S)=C/O | 0.0 |
| C=C(C)/C(C=O)=C\S | 0.1 |
| CC(C)=C(C=O)C=S | 1.4 |
| C=C(C)C(C=O)C=S | 8.2 |